Computed activation energies (gas phase, no zero-point energy; relative to separate molecules; machine-learned potential)

{
 "reactant": "C=C=C(O)[C@H]1CN(NS)[C@@H]1C",
 "reactions_ev": [
  {
   "product": "C=C=C(O)C1C[NH+](N[S-])C1C",
   "barrier": 1.28,
   "error": 0.03,
   "type": "[1,3] hydrogen shift"
  },
  {
   "product": "C=C=C(O)C(CC)C/N=N/S",
   "barrier": 2.17,
   "error": 0.09
  },
  {
   "product": "CC#CO.CC1=CCN1NS",
   "barrier": 2.8,
   "error": 0.03
  }
 ]
}

{
 "reactant": "C=CS/C(=C/N)CN=C",
 "reactions_ev": [
  {
   "product": "C=CSC1(C=N)CNC1",
   "barrier": 2.11,
   "error": 0.03
  },
  {
   "product": "C#N.C=CSC(=C)CN",
   "barrier": 2.31,
   "error": 0.03,
   "type": "loss of hydrogen cyanide"
  },
  {
   "product": "C=NC[C@]1(C=N)S[C@H]1C",
   "barrier": 2.85,
   "error": 0.03
  },
  {
   "product": "C#C.C=NCC(=S)CN",
   "barrier": 2.93,
   "error": 0.03,
   "type": "loss of acetylene"
  },
  {
   "product": "C=CS[C@]12CN1C[C@H]2N",
   "barrier": 3.33,
   "error": 0.09
  }
 ]
}

{
 "reactant": "C=C(F)C=O.CC1CC(=S)P1",
 "reactions_ev": [
  {
   "product": "C[C@H]1CC(S[C@@](C)(F)C=O)=P1",
   "barrier": 0.74,
   "error": 0.03,
   "type": "addition"
  },
  {
   "product": "C[C@H]1C=C(S[C@@](C)(F)C=O)P1",
   "barrier": 1.18,
   "error": 0.03,
   "type": "addition"
  },
  {
   "product": "C=C(F)COSC1=PC(C)C1",
   "barrier": 1.38,
   "error": 0.03,
   "type": "addition"
  },
  {
   "product": "C[C@H]1CC(=S)P1C[C@@H](F)C=O",
   "barrier": 1.62,
   "error": 0.09,
   "type": "addition"
  },
  {
   "product": "O/C=C(/F)CCC1CC(=S)P1",
   "barrier": 2.43,
   "error": 0.03,
   "type": "addition"
  }
 ]
}